Easiest reactions found, calculated (gas phase, no zero-point energy; reactants and products apart; closed-shell steps only; machine-learned potential)

Reactions of C=C1NOC1=S.CC/C(O)=N/N
* C=C1NOC1(S)O/C(CC)=N\N, ΔE = 5 ± 1 kcal/mol; barrier 41 ± 1 kcal/mol

* * *

Reactions of COCCCc1ccncc1
* C=O.CCCc1ccncc1, ΔE = 9 ± 1 kcal/mol; barrier 89 ± 2 kcal/mol
* COCCCC1=C=CN=CC1, ΔE = 75 ± 1 kcal/mol; barrier 111 ± 1 kcal/mol
* C1=C[C@@H]2CCCOC[C@H]2C=N1, ΔE = 17 ± 1 kcal/mol; barrier 122 ± 1 kcal/mol